Calculated reaction path (gas phase, electronic energies; from a machine-learned potential, ±0.5 kcal/mol)

CS(=O)(=O)Cl.[C-]#N → C#N.C=S(=O)([O-])Cl (hydrogen transfer between molecules)

Reactant (Å):
C 0.56 0.01 0.04
S -0.32 0.63 1.40
O -0.95 -0.41 2.13
O -1.02 1.82 1.06
Cl 1.26 1.28 2.62
H 1.20 -0.80 0.40
H -0.16 -0.38 -0.72
H 1.15 0.82 -0.38
C -0.79 -1.25 -2.49
N -0.91 -1.77 -3.54

Transition state (Å), 5.8 kcal/mol above it:
C 0.48 0.20 0.38
S 0.63 -0.71 -1.03
O 0.31 0.05 -2.20
O 0.11 -2.03 -0.87
Cl 2.75 -1.06 -1.26
H 1.00 1.15 0.24
H -0.86 0.48 0.62
H 0.85 -0.38 1.21
C -2.14 0.89 1.06
N -3.15 1.27 1.51

Product (Å), at -1.9 kcal/mol:
C 0.75 0.26 0.50
S 0.78 -0.62 -0.87
O 0.44 0.14 -2.04
O 0.24 -1.94 -0.72
Cl 2.90 -1.13 -1.37
H 1.19 1.23 0.38
H -1.38 0.52 0.61
H 1.05 -0.32 1.37
C -2.44 0.74 0.79
N -3.55 0.99 1.01

Changing bonds at start, saddle and product (Å; atoms numbered as listed): C1–H7 1.12, 1.39, 2.15; H7–C9 2.07, 1.42, 1.10